Calculated relative energies of isomers, kJ/mol (gas phase, electronic energies; best shapes found; ±2 kJ/mol)

CN[N+](=C=C[O-])CF  0
CNN(C#CO)CF  25
C[NH2+]N(C#C[O-])CF  107

---

C#CC(=C)C(Br)C=O  0
C=C=C=CC(Br)C=O  26
C#CC(=C)[C@H]1O[C@@H]1Br  75
C=C1C2=CO[C@H](Br)[C@@H]12  150